Calculated relative energies of isomers, kJ/mol (gas phase, no zero-point energy; best shapes found; ±2 kJ/mol)

| isomer | energy |
|---|---|
| C#C[C@H](O)[C@](C)(N)CC | 0 |
| C=C1O[C@@H]1[C@](C)(N)CC | 11 |
| C#C[C@H](O)[C@](C)([NH3+])[CH-]C | 301 |

| isomer | energy |
|---|---|
| C/C=C(\C=C(/C)CC)CC | 0 |
| C=C/C(=C/C(C)CC)CC | 6 |
| C/C=C(/CC)[C@@H]1[C@@H](C)[C@H]1C | 37 |

| isomer | energy |
|---|---|
| C=CN[SiH]1NNC(=N)O1 | 0 |
| C/C=N/[SiH]1NNC(=N)O1 | 9 |
| C/C=N/[SiH](O)NNC#N | 30 |
| C/C=N/[SiH](O)NN=C=N | 64 |

| isomer | energy |
|---|---|
| CSC1CCCNC1 | 0 |
| C=NCC(CC)SC | 67 |
| C=CCC(CN)SC | 68 |
| C=NCCCCSC | 72 |

| isomer | energy |
|---|---|
| COCCC#N | 0 |
| COC(C)C#N | 1 |
| N=C1CCOC1 | 2 |
| C/N=C1/CCO1 | 43 |
| COCC=C=N | 112 |
| [C]1CCOCN1 | 163 |
| COC1CC1=N | 175 |

| isomer | energy |
|---|---|
| CC(ONCCl)C(=O)S | 0 |
| CC(ONCCl)C(O)=S | 12 |
| C/C(ONCCl)=C(\O)S | 81 |

| isomer | energy |
|---|---|
| CCN[C@]1(CO)C[C@@H]1C#N | 0 |
| CCN[C@]12CO[C@@]1(C=N)C2 | 141 |
| CCNC1(CO)CC1=C=N | 149 |
| C/C=[NH+]/C1(CO)C/C1=C\[NH-] | 286 |

| isomer | energy |
|---|---|
| C/N=C1\N=C(C)CC(C)S1 | 0 |
| C=NC1=N[C@H](C)C[C@@H](C)S1 | 14 |
| C=CC/C(C)=N\C(=S)NC | 28 |
| CN=C=N/C(C)=C\C(C)S | 77 |
| C/N=C1\[N-]C(C)(C)C(C)=[S+]1 | 149 |

| isomer | energy |
|---|---|
| C[C@H]1CN=C[C@]1(C)F | 0 |
| C=CC(C)(F)CN=C | 95 |
| C[C@H]1CN[C][C@]1(C)F | 138 |
| C[C@H]1C=[NH+][CH-][C@]1(C)F | 139 |

| isomer | energy |
|---|---|
| SS/C=C/C1PS1 | 0 |
| SSC/C=C1\PS1 | 22 |
| P=C(S)/C=C/SS | 58 |
| PC(=S)/C=C/SS | 59 |
| PC(=S)CC1SS1 | 61 |
| P/C(=C/C=S)SS | 64 |
| P/C(S)=C/C1SS1 | 65 |
| PC(=S)C1CS1=S | 114 |
| PC(S)=C=CSS | 132 |